Calculated reactions, lowest barriers found (gas phase, no zero-point energy; products apart; closed-shell steps only; machine-learned potential)

reaction, barrier, reaction energy (kcal/mol)
ClCCC1=CC[SiH2]NS1>>C=CC(=S)CCCl.N=[SiH2]  55 ± 1  +56 ± 1
ClCCC1=CC[SiH2]NS1>>C=CC1=CC[SiH2]NS1.Cl  61 ± 1  +16 ± 1
ClCCC1=CC[SiH2]NS1>>N[SiH]1CC=C(CCCl)S1  63 ± 1  -40 ± 1
ClCCC1=CC[SiH2]NS1>>N=[SiH]CCC(=S)CCCl  67 ± 1  +23 ± 1
ClCCC1=CC[SiH2]NS1>>N[SiH2]/C=C\C(=S)CCCl  69 ± 1  +3 ± 1
COCC(C)/C(Cl)=C/O>>COCC(C)=C=CO.Cl  64 ± 1  +34 ± 1
COCC(C)/C(Cl)=C/O>>COC[C@@H](C)[C@@H](Cl)[C]O  66 ± 1  +43 ± 1
COCC(C)/C(Cl)=C/O>>COCC(C)C=C=O.Cl  70 ± 1  +12 ± 1
COCC(C)/C(Cl)=C/O>>COCC(C)(Cl)/C=C\O  70 ± 1  -1 ± 1
COCC(C)/C(Cl)=C/O>>C=O.CC(C)/C(Cl)=C/O  90 ± 2  +9 ± 1
COCC(C)/C(Cl)=C/O>>CCC(OC)/C(Cl)=C/O  104 ± 1  0 ± 1